Easiest reactions found, calculated (electronic energies, gas phase; products apart; closed-shell steps only; machine-learned potential)

# OCC1C=COC1
  C1=CCOC1.C=O   barrier 57.0 ± 0.3 kcal/mol; ΔE = +24.6 ± 0.3 kcal/mol
  O=C[C@@H]1C[C@@H]1CO   barrier 57.9 ± 0.3 kcal/mol; ΔE = +4.5 ± 0.3 kcal/mol
  O=C[C@@H]1C[C@H]1CO   barrier 59.3 ± 0.3 kcal/mol; ΔE = +4.9 ± 0.3 kcal/mol
  C1O[C@H]2C[C@@H]1CO2   barrier 64.6 ± 0.3 kcal/mol; ΔE = -7.3 ± 0.3 kcal/mol
  C/C(=C\C=O)CO   barrier 66.7 ± 0.3 kcal/mol; ΔE = -2.2 ± 0.3 kcal/mol
  C=C1C=COC1.O   barrier 74.0 ± 0.3 kcal/mol; ΔE = +7.6 ± 0.3 kcal/mol
  C1OC[C@@H]2OC[C@H]12   barrier 80.6 ± 0.3 kcal/mol; ΔE = +10.6 ± 0.3 kcal/mol
  C1=COCC1.C=O   barrier 93.5 ± 0.3 kcal/mol; ΔE = +21.1 ± 0.3 kcal/mol

* * *

# COC1C=COC1
  C1=CCOC1.C=O   barrier 50.9 ± 0.4 kcal/mol; ΔE = +15.1 ± 0.3 kcal/mol
  COC1C=CCO1   barrier 61.0 ± 0.3 kcal/mol; ΔE = -4.0 ± 0.3 kcal/mol
  CO/C(C)=C/C=O   barrier 65.4 ± 0.3 kcal/mol; ΔE = -10.9 ± 0.3 kcal/mol
  COC1[CH-][O+]=CC1   barrier 72.0 ± 0.3 kcal/mol; ΔE = +47.6 ± 0.3 kcal/mol

* * *

# ClCC1C=COC1
  O=C[C@@H]1C[C@@H]1CCl   barrier 59.9 ± 0.5 kcal/mol; ΔE = +4.6 ± 0.5 kcal/mol
  C=C1C=COC1.Cl   barrier 61.7 ± 0.5 kcal/mol; ΔE = +14.1 ± 0.5 kcal/mol
  C/C(=C\C=O)CCl   barrier 66.6 ± 0.5 kcal/mol; ΔE = -2.0 ± 0.5 kcal/mol
  ClCC1C[C]OC1   barrier 67.7 ± 0.5 kcal/mol; ΔE = +40.4 ± 0.5 kcal/mol
  ClC[C-]1C=C[OH+]C1   barrier 82.5 ± 0.5 kcal/mol; ΔE = +73.9 ± 0.5 kcal/mol
  Cl[C@@H]1[C@H]2COC[C@@H]12   barrier 83.2 ± 0.5 kcal/mol; ΔE = +10.7 ± 0.5 kcal/mol

* * *

# CC(=O)C1C=COC1
  CC(=O)/C(C)=C/C=O   barrier 65.1 ± 0.3 kcal/mol; ΔE = -4.1 ± 0.3 kcal/mol
  C=C(CC=O)C(C)=O   barrier 67.3 ± 0.3 kcal/mol; ΔE = -2.1 ± 0.3 kcal/mol
  C/C(O)=C1/C=COC1   barrier 68.9 ± 0.3 kcal/mol; ΔE = +6.5 ± 0.3 kcal/mol
  C=C(O)C1C=COC1   barrier 70.5 ± 0.3 kcal/mol; ΔE = +10.9 ± 0.3 kcal/mol

* * *

# C1=C[C@@H]([C@@H]2CO2)CO1
  CC(=O)C1C=COC1   barrier 60.9 ± 2.0 kcal/mol; ΔE = -28.2 ± 0.3 kcal/mol
  C/C(=C\C=O)C1CO1   barrier 66.3 ± 0.3 kcal/mol; ΔE = -3.4 ± 0.4 kcal/mol

* * *

# Fc1ccc(C2C=COC2)cc1
  O=C[C@@H]1C[C@@H]1c1ccc(F)cc1   barrier 57.5 ± 0.8 kcal/mol; ΔE = +4.7 ± 0.8 kcal/mol
  C/C(=C\C=O)c1ccc(F)cc1   barrier 65.5 ± 0.8 kcal/mol; ΔE = -4.9 ± 0.8 kcal/mol
  Fc1ccccc1.c1ccoc1   barrier 88.8 ± 2.2 kcal/mol; ΔE = +6.1 ± 0.8 kcal/mol
  FC1=C[C@@H]2C3=C[C@H]1[C@H]1OC[C@@H]3[C@H]12   barrier 89.7 ± 0.8 kcal/mol; ΔE = +68.9 ± 0.8 kcal/mol
  Fc1ccc([C@@H]2[C@@H]3CO[C@@H]32)cc1   barrier 95.9 ± 0.8 kcal/mol; ΔE = +33.8 ± 0.8 kcal/mol

* * *

# C1=CC(c2ccncc2)CO1
  O=C[C@@H]1C[C@@H]1c1ccncc1   barrier 57.8 ± 0.8 kcal/mol; ΔE = +5.0 ± 0.8 kcal/mol
  C/C(=C\C=O)c1ccncc1   barrier 66.6 ± 0.8 kcal/mol; ΔE = -4.1 ± 0.8 kcal/mol
  c1cc([C@@H]2[C@@H]3CO[C@@H]32)ccn1   barrier 96.0 ± 0.8 kcal/mol; ΔE = +34.0 ± 0.8 kcal/mol

* * *

# C[Si](C)(C)C1C=COC1
  C[Si](C)(C)C/C=C\C=O   barrier 45.8 ± 0.6 kcal/mol; ΔE = -4.7 ± 0.6 kcal/mol
  C=CC(C=O)[Si](C)(C)C   barrier 53.4 ± 2.1 kcal/mol; ΔE = -2.9 ± 0.6 kcal/mol
  C[Si](C)(C)C1C=CCO1   barrier 59.1 ± 0.6 kcal/mol; ΔE = +4.5 ± 0.6 kcal/mol
  C/C(=C\C=O)[Si](C)(C)C   barrier 63.1 ± 0.6 kcal/mol; ΔE = -3.3 ± 0.7 kcal/mol
  C[Si](C)(C)[C@@H]1[C@@H]2CO[C@@H]21   barrier 69.2 ± 2.1 kcal/mol; ΔE = +33.5 ± 0.6 kcal/mol
  C[Si](C)(C)[C-]1C=C[OH+]C1   barrier 78.2 ± 0.6 kcal/mol; ΔE = +68.3 ± 0.6 kcal/mol

* * *

# FC(F)C1C=COC1
  O=C[C@@H]1C[C@@H]1C(F)F   barrier 60.3 ± 0.6 kcal/mol; ΔE = +5.6 ± 0.6 kcal/mol
  C/C(=C\C=O)C(F)F   barrier 70.2 ± 0.6 kcal/mol; ΔE = -0.6 ± 0.6 kcal/mol
  F.F/C=C1\C=COC1   barrier 70.9 ± 0.6 kcal/mol; ΔE = +18.6 ± 0.6 kcal/mol

* * *

# SC1C=COC1
  SC1C=CCO1   barrier 45.0 ± 0.5 kcal/mol; ΔE = +1.6 ± 0.4 kcal/mol
  C1O[C@@H]2C[C@H]1S2   barrier 45.2 ± 0.5 kcal/mol; ΔE = +10.2 ± 0.4 kcal/mol
  S.c1ccoc1   barrier 48.5 ± 0.5 kcal/mol; ΔE = +2.3 ± 0.4 kcal/mol
  O=C/C=C\CS   barrier 53.9 ± 0.5 kcal/mol; ΔE = +0.6 ± 0.4 kcal/mol
  O=C[C@@H]1C[C@@H]1S   barrier 58.1 ± 0.4 kcal/mol; ΔE = +6.8 ± 0.5 kcal/mol
  C1OC[C@H]2S[C@@H]12   barrier 63.6 ± 0.4 kcal/mol; ΔE = -0.1 ± 0.4 kcal/mol
  C/C(S)=C\C=O   barrier 68.0 ± 0.5 kcal/mol; ΔE = -4.7 ± 0.4 kcal/mol
  CO/C=C\C=S   barrier 80.0 ± 0.4 kcal/mol; ΔE = +12.8 ± 0.4 kcal/mol
  SC1CC=CO1   barrier 80.6 ± 0.4 kcal/mol; ΔE = -0.7 ± 0.4 kcal/mol

* * *

# NC1C=COC1
  N[C@@H]1C[C@@H]1C=O   barrier 56.7 ± 0.4 kcal/mol; ΔE = +4.2 ± 0.4 kcal/mol
  C/C(N)=C\C=O   barrier 64.7 ± 0.4 kcal/mol; ΔE = -12.5 ± 0.4 kcal/mol
  NC1C=CCO1   barrier 73.0 ± 2.0 kcal/mol; ΔE = -3.5 ± 0.4 kcal/mol
  C1OC[C@H]2N[C@@H]12   barrier 85.5 ± 0.4 kcal/mol; ΔE = +14.7 ± 0.4 kcal/mol

* * *

# O=[N+]([O-])C1C=COC1
  O=NOC1C=CCO1   barrier 34.2 ± 0.6 kcal/mol; ΔE = -1.2 ± 0.6 kcal/mol
  O=NO.c1ccoc1   barrier 35.6 ± 0.6 kcal/mol; ΔE = +0.3 ± 0.6 kcal/mol
  O=NOC1C=COC1   barrier 50.1 ± 0.6 kcal/mol; ΔE = +1.5 ± 0.6 kcal/mol
  [O-]/[N+](O)=C1\C=COC1   barrier 65.8 ± 0.6 kcal/mol; ΔE = +8.4 ± 0.6 kcal/mol
  [O-]/[N+](O)=C1/C=COC1   barrier 66.2 ± 0.6 kcal/mol; ΔE = +7.5 ± 0.6 kcal/mol